Easiest reactions found, calculated (electronic energies, gas phase; reactants and products apart; from a machine-learned potential)

{"reactant": "O=C1ONCS1.O=NC1=CC1", "reactions_kcal_mol": [{"product": "C1NO[C@]2(ON=C3C[C@@H]3O2)S1", "barrier": 14.1, "reaction_energy": -22.0, "error": 0.9, "type": "[4+2] cycloaddition"}, {"product": "C1NO[C@]2(ON=C3C[C@H]3O2)S1", "barrier": 21.2, "reaction_energy": -23.1, "error": 0.8, "type": "[4+2] cycloaddition"}, {"product": "O=c1oncs1.ON=C1CC1", "barrier": 24.8, "reaction_energy": -51.2, "error": 0.8}, {"product": "O=C1ON[C@H]([C@@H]2C/C2=N/O)S1", "barrier": 30.0, "reaction_energy": -60.0, "error": 2.1, "type": "addition"}, {"product": "O=C1ON[C@H]([C@H]2C/C2=N/O)S1", "barrier": 31.1, "reaction_energy": -61.4, "error": 0.8, "type": "addition"}, {"product": "O=C1ONC(ON=C2CC2)S1", "barrier": 33.8, "reaction_energy": -53.1, "error": 2.2, "type": "addition"}, {"product": "O=NC1(C2(O)ONCS2)C=C1", "barrier": 42.9, "reaction_energy": -13.6, "error": 0.8, "type": "addition"}]}